Easiest reactions found, calculated (electronic energies, gas phase; products apart; closed-shell steps only; from a machine-learned potential)

reaction, reaction energy, barrier (kcal/mol)
C=C(F)CC(=O)C(=C)CC>>C=C(F)CCC(=C=O)CC  6.3 ± 0.7  49.5 ± 0.7
C=C(F)CC(=O)C(=C)CC>>C=C(F)/C=C(\O)C(=C)CC  2.9 ± 0.7  66.4 ± 0.7
C=C(F)CC(=O)C(=C)CC>>C=C=CC(=O)C(=C)CC.F  24.9 ± 0.7  70.1 ± 0.7
C=C(F)CC(=O)C(=C)CC>>C=C.C=C=C(O)CC(=C)F  53.6 ± 0.7  76.0 ± 0.7
C=C(F)CC(=O)C(=C)CC>>C#CF.C=C(O)C(=C)CC  66.0 ± 0.7  85.4 ± 0.7
CC1CC(=O)CC2=C1CC2>>C=C1CC(=O)CC(C)C1=C  -8.1 ± 0.4  36.1 ± 0.4
CC1CC(=O)CC2=C1CC2>>C=CC1=C(CC(=C)O)CC1  25.5 ± 0.4  62.5 ± 0.4
CC1CC(=O)CC2=C1CC2>>C=C(C)C1=C(CC=O)CC1  18.9 ± 0.4  76.3 ± 0.4
CC1CC(=O)CC2=C1CC2>>C.O=C1C=C2CCC2=CC1  15.4 ± 0.4  81.0 ± 0.4
CC1CC(=O)CC2=C1CC2>>C[C@@H]1C[C@]12CC/C2=C/C=O  25.5 ± 0.4  86.3 ± 2.0
C=C1CN2CC2(O)OCC1=S>>C=C1CNCC(=O)OCC1=S  -21.6 ± 0.8  42.6 ± 0.8
C=C1CN2CC2(O)OCC1=S>>C=C1CN(C)C(=O)OCC1=S  -34.9 ± 0.8  51.3 ± 0.8
C=C1CN2CC2(O)OCC1=S>>C=C1CN2C[C@@]23OC[C@]1(S)O3  4.5 ± 0.8  51.4 ± 0.8
C=C1CN2CC2(O)OCC1=S>>C=C(CN1CC1=O)C(=S)CO  6.8 ± 0.8  55.8 ± 0.8
C=C1CN2CC2(O)OCC1=S>>C=C(C)C(=S)COC1(O)C=N1  16.4 ± 0.8  60.9 ± 0.8
C=C1CN2CC2(O)OCC1=S>>C[C@@]12CN3C[C@]3(OCC1=S)O2  -1.3 ± 0.8  73.6 ± 0.8
C=C(F)C(O)=C=N>>N=C1CC(F)=C1O  -10.4 ± 0.5  26.1 ± 0.5
C=C(F)C(O)=C=N>>C/C(F)=C(/O)C#N  -31.8 ± 0.5  36.2 ± 0.5
C=C(F)C(O)=C=N>>C=C(F)C([O-])=C=[NH2+]  10.4 ± 0.5  41.1 ± 0.5
C=C(F)C(O)=C=N>>C/C(F)=C(\[O-])C#[NH+]  18.0 ± 0.5  46.0 ± 0.5
C=C(F)C(O)=C=N>>C=C=C(O)C(=N)F  -7.6 ± 0.5  54.4 ± 0.5
C=C(F)C(O)=C=N>>C=C(F)C1(O)C=N1  8.9 ± 0.5  60.9 ± 0.5
C=C(F)C(O)=C=N>>C/C(F)=C(\O)C#N  -28.9 ± 0.5  63.5 ± 0.6
C=C(F)C(O)=C=N>>C=C(F)C(=O)C#N.[H][H]  2.5 ± 0.5  66.5 ± 0.5
C[C@@]1(S)CN[C@H](O)C1=O>>C[C@@]1([S-])C[NH2+][C@H](O)C1=O  13.0 ± 0.6  15.1 ± 0.6
C[C@@]1(S)CN[C@H](O)C1=O>>CC1(S)CN=CC1=O.O  7.7 ± 0.6  54.4 ± 0.6
C[C@@]1(S)CN[C@H](O)C1=O>>C[C@@]12CN[C@H](O)[C@]1(O)S2  4.0 ± 0.6  79.2 ± 0.7
C=C(O)O[C@@]1(O)CCS[C@H]1C>>CC(=O)O.CC1SCCC1=O  -18.8 ± 0.8  20.4 ± 0.8
C=C(O)O[C@@]1(O)CCS[C@H]1C>>C=C(O)O.CC1SCCC1=O  8.1 ± 0.8  42.7 ± 0.8
C=C(O)O[C@@]1(O)CCS[C@H]1C>>C=C=O.CC1SCCC1(O)O  10.7 ± 0.8  49.3 ± 0.8
C=C(O)O[C@@]1(O)CCS[C@H]1C>>C=C(O)OC(=O)CCSCC  -1.7 ± 0.8  82.8 ± 0.8
C=C=C(Cl)CCN(C)CC>>C=C=C=CCN(C)CC.Cl  24.3 ± 0.7  64.0 ± 0.7
C=C=C(Cl)CCN(C)CC>>C=C(Cl)C(=C)CN(C)CC  -16.4 ± 0.7  70.0 ± 0.7
C=C=C(Cl)CCN(C)CC>>C=C.C=C=C(Cl)CCNC  21.3 ± 0.7  70.3 ± 0.7
C=C1CC(F)/C1=C/N>>CC1=C(C=N)C(F)C1  -1.0 ± 0.6  32.6 ± 0.6